Calculated relative energies of isomers, kcal/mol (gas phase, no zero-point energy; best shapes found)

CCCC1(C)CCC(OC)=N1  0.0
C=C(C)N(CCC)C(=C)OC  37.9 ± 0.8
C=C([CH2-])[NH+](CCC)C(=C)OC  99.1 ± 0.8

---

CC(=O)C1[SiH2]NP=C1C  0.0
CC(=O)P1N[SiH2]C=C1C  1.2 ± 0.7
C=C1[C@H]2[SiH2]NP1[C@@]2(C)O  24.1 ± 0.6
C=C1[P-]N[SiH2]C1C(C)=[OH+]  53.7 ± 2.1

---

C=C1CCSC1=S  0.0
C/C=C1/CSC1=S  12.6 ± 0.5
C1CC2=C(S1)SC2  20.1 ± 0.5

---

CCN1C(=O)C(=N)C1C  0.0
C=CN(CC)C(=O)C=N  4.4 ± 0.6
CC[N+]1=CCNC=C1[O-]  28.8 ± 0.6
CC/N=C/CNC=C=O  30.4 ± 0.6